Loss of hydrogen sulfide, calculated (gas phase, electronic energies; products apart; closed-shell steps only)

barrier, reaction energy in kJ/mol
CC(S)=C=C(N)S → CC#CC(N)=S.S: 123 ± 2, 15 ± 2
CNCC(C)(S)CC(O)(O)S → CNCC(C)(S)CC(=O)O.S: 167 ± 3, -4 ± 3
CC/C=C(\O)S → CCC=C=O.S: 216 ± 2, 60 ± 2
CC(C)[C@H]1C(=N)[C@@]1(O)S → CC(C)C1C(=N)C1=O.S: 238 ± 3, 99 ± 3
SC1CN=CO1 → S.c1cocn1: 247 ± 2, 26 ± 2
NC=C=C(F)C/N=C(/S)CS → C=C(S)/N=C\C(F)=C=CN.S: 254 ± 3, 94 ± 3
CCC(S)(C#CO)CN → CC/C(C#CO)=C\N.S: 267 ± 9, 55 ± 3
CCC(S)(CO)CCl → C/C=C(\CO)CCl.S: 273 ± 2, 90 ± 2
CCC(S)(CO)CCl → CC/C(=C/O)CCl.S: 283 ± 3, 74 ± 2
CSC(O)C(C)(C)S → CSC(O)=C(C)C.S: 293 ± 2, 75 ± 2
CNCC(C)(S)CC(O)(O)S → C=C(CNC)CC(O)(O)S.S: 306 ± 3, 117 ± 3
C=C(CO)CCS → C=CC(=C)CO.S: 316 ± 2, 74 ± 2